Calculated reactions, lowest barriers found (electronic energies, gas phase; reactants and products apart; closed-shell steps only)

# CN(S)NCN.COC(=N)O

| product | barrier (kJ/mol) | reaction energy (kJ/mol) | kind |
|---|---|---|---|
| COC(N)=O.C[NH+]([S-])NCN | 44 ± 3 | -51 ± 3 |  |

# CNCC(=O)C1(F)CC1

| product | barrier (kJ/mol) | reaction energy (kJ/mol) | kind |
|---|---|---|---|
| C=C(O)C1(F)CC1.C=N | 271 ± 3 | +114 ± 3 |  |
| C=C(CF)C(=O)CNC | 290 ± 9 | -16 ± 3 |  |
| CN/C=C(/O)C1(F)CC1 | 300 ± 3 | +56 ± 3 | [1,3] hydrogen shift |
| CNCC(=O)C1=CC1.F | 341 ± 3 | +163 ± 3 | loss of hydrogen fluoride |

# CCC/C(=N/O)PN

| product | barrier (kJ/mol) | reaction energy (kJ/mol) | kind |
|---|---|---|---|
| CCCC#N.NPO | 218 ± 2 | -179 ± 2 |  |
| CCCC(N=O)PN | 299 ± 2 | +59 ± 2 | [1,3] hydrogen shift |
| CCCC1(NO)NP1 | 342 ± 2 | +92 ± 2 |  |

# CCPCC(F)Cl

| product | barrier (kJ/mol) | reaction energy (kJ/mol) | kind |
|---|---|---|---|
| CCP/C=C/F.Cl | 238 ± 2 | +77 ± 2 | loss of hydrogen chloride |
| CCP/C=C/Cl.F | 263 ± 2 | +57 ± 2 | loss of hydrogen fluoride |
| CCPC(F)CCl | 277 ± 2 | +20 ± 2 |  |
| C=CF.CCPCl | 283 ± 2 | +41 ± 2 |  |
| CCP1CC1Cl.F | 287 ± 2 | +52 ± 2 | loss of hydrogen fluoride |
| C=CCl.CCPF | 305 ± 2 | +23 ± 2 |  |
| C.C=PCC(F)Cl | 378 ± 9 | +89 ± 2 | loss of methane |